Calculated reactions (gas phase, electronic energies; relative to separate molecules; products apart, ions in contact; closed-shell steps only; ±0.02 eV)

reactant: C[OH:3].F[CH2:1][F:2]
product: C[O:3][CH2:1]F.[FH:2]
bonds: broken C1-F2, O3-H4; formed C1-O3, F2-H4
barrier: 2.81 eV
reaction energy: -0.24 eV

reactant: F[CH2:1][F:2].O[CH3:3]
product: O[CH2:3][CH2:1]F.[FH:2]
bonds: broken C1-F2, C3-H4; formed C1-C3, F2-H4
barrier: 4.06 eV
reaction energy: -0.42 eV

* * *

reactant: C[C:2]#[C:1]CF.C[OH:3]
product: C/[C:2](=[CH:1]\CF)[O:3]C
bonds: broken O3-H4; formed C1-H4, C2-O3
barrier: 1.86 eV
reaction energy: -1.49 eV

* * *

reactant: FC(F)(F)[O:2][CH2:1]F.[CH3:3][OH:4]
product: FC(F)(F)[OH:2].F[CH3:1].[CH2:3]=[O:4]
bonds: broken C1-O2, C3-H5, O4-H6; formed C1-H5, O2-H6
barrier: 3.35 eV
reaction energy: 0.49 eV

reactant: C[OH:3].FC(F)(F)[O:2][CH2:1]F
product: C[OH+:3][CH2:1]F.FC(F)(F)[O-:2]
bonds: broken C1-O2; formed C1-O3
barrier: 3.46 eV
reaction energy: 1.96 eV

reactant: FC[O:1][C:2](F)(F)F.O[CH3:3]
product: F[CH:2](F)F.O[CH2:3][O:1]CF
bonds: broken O1-C2, C3-H4; formed O1-C3, C2-H4
barrier: 4.66 eV
reaction energy: -0.01 eV

* * *

reactant: CN=[N+]=[N-:3].F[CH2:1][Cl:2]
product: CN=[N+]=[N:3][CH2:1]F.[Cl-:2]
bonds: broken C1-Cl2; formed C1-N3
barrier: 2.88 eV
reaction energy: 1.33 eV

* * *

reactant: C[N:3]=[N+]=[N-:4].FC[CH:1]=[O:2]
product: C[N:3]1N=[N:4][CH:1](CF)[O:2]1
bonds: formed C1-N4, O2-N3
barrier: 1.29 eV
reaction energy: 0.45 eV

* * *

reactant: CO[OH:3].C[C:1](CCF)=[O:2]
product: CO[O:3][C:1](C)(CCF)[OH:2]
bonds: broken O3-H4; formed C1-O3, O2-H4
barrier: 1.37 eV
reaction energy: -0.63 eV

* * *

reactant: CO[OH:3].C[C:1](CF)=[CH2:2]
product: CO[O:3][C:1](C)(CF)[CH3:2]
bonds: broken O3-H4; formed C1-O3, C2-H4
barrier: 1.77 eV
reaction energy: -1.00 eV

reactant: CO[OH:3].C[C:1](CF)=[CH2:2]
product: CO[O:3][CH2:2][CH:1](C)CF
bonds: broken O3-H4; formed C1-H4, C2-O3
barrier: 2.31 eV
reaction energy: -0.76 eV

* * *

reactant: CO[CH:3]=[CH2:2].F[CH3:1]
product: CO[CH:3]([CH2:1]F)[CH3:2]
bonds: broken C1-H4; formed C1-C3, H4-C2
barrier: 2.84 eV
reaction energy: -1.03 eV

reactant: CO[CH:3]=[CH2:2].F[CH3:1]
product: CO[CH2:3][CH2:2][CH2:1]F
bonds: broken C1-H4; formed C1-C2, H4-C3
barrier: 3.15 eV
reaction energy: -1.00 eV

reactant: CO[CH:4]=[CH2:3].[CH3:1][F:2]
product: CO[CH:4]([F:2])[CH2:3][CH3:1]
bonds: broken C1-F2; formed C1-C3, F2-C4
barrier: 3.20 eV
reaction energy: -1.47 eV